Lowest calculated barriers found (gas phase, no zero-point energy; reactants and products apart; from a machine-learned potential)

C=C(N=O)SSNC[SiH](C)C
- C[SiH](C)CNSSC1=NOC1: Ea = 32.8 ± 0.8 kcal/mol, ΔE -4.5 ± 0.8 kcal/mol  (ring closure (ring of 4))

CC#COC1=CC1
- C=C1C=C(C)[C]O1: Ea = 34.8 ± 0.4 kcal/mol, ΔE -47.0 ± 0.3 kcal/mol  ([1,5] shift of a group)
- C#CCC(C)=C=O: Ea = 37.8 ± 0.3 kcal/mol, ΔE -60.1 ± 0.3 kcal/mol
- C1=CC=1.CC=C=O: Ea = 62.3 ± 0.3 kcal/mol, ΔE 5.5 ± 0.3 kcal/mol

COP(=O)(OC)OCC(=O)O.Cl
- COP(=O)(OC)OCC(O)(O)Cl: Ea = 29.3 ± 0.8 kcal/mol, ΔE -0.2 ± 0.8 kcal/mol  (addition)
- CCl.COP(=O)(O)OCC(=O)O: Ea = 60.3 ± 0.8 kcal/mol, ΔE -7.7 ± 0.8 kcal/mol

CCC(C)OS(=O)(=O)O
- CCC(C)[OH+]S(=O)(=O)[O-]: Ea = 36.6 ± 0.6 kcal/mol, ΔE 14.5 ± 0.6 kcal/mol  ([1,3] hydrogen shift)
- C=CCC.O=S(=O)(O)O: Ea = 42.4 ± 0.6 kcal/mol, ΔE 21.5 ± 0.6 kcal/mol
- C/C=C/C.O=S(=O)(O)O: Ea = 47.9 ± 0.6 kcal/mol, ΔE 19.0 ± 0.6 kcal/mol
- CC1OS(=O)(O)(O)C1C: Ea = 86.1 ± 0.6 kcal/mol, ΔE 44.6 ± 0.6 kcal/mol

PCCOC1C=CC1
- C=C/C=C/OCCP: Ea = 27.3 ± 0.6 kcal/mol, ΔE -13.7 ± 0.6 kcal/mol  (ring opening)
- C1=CCC1.O=CCP: Ea = 50.6 ± 0.6 kcal/mol, ΔE 5.4 ± 0.6 kcal/mol
- C=P.COC1C=CC1: Ea = 80.9 ± 0.6 kcal/mol, ΔE 27.1 ± 0.6 kcal/mol

CC(C)(C)OCC([SiH3])=S
- C=C=S.CC(C)(C)O[SiH3]: Ea = 46.2 ± 0.6 kcal/mol, ΔE -7.4 ± 0.6 kcal/mol
- CC(C)(C)OCC1[SiH2]S1: Ea = 51.0 ± 2.1 kcal/mol, ΔE -18.1 ± 0.6 kcal/mol
- CC(C)(C)O/C=C(\[SiH3])S: Ea = 53.4 ± 0.7 kcal/mol, ΔE -5.4 ± 0.6 kcal/mol  ([1,3] hydrogen shift)
- CC(C)(C)OCC(=[SiH2])S: Ea = 54.5 ± 0.6 kcal/mol, ΔE 18.4 ± 0.6 kcal/mol  ([1,3] hydrogen shift)
- CC1(C)CC([SiH3])(S)CO1: Ea = 57.8 ± 0.6 kcal/mol, ΔE -15.7 ± 0.6 kcal/mol
- C=C(C)C.OCC([SiH3])=S: Ea = 64.3 ± 0.6 kcal/mol, ΔE 16.2 ± 0.6 kcal/mol
- CC(C)C.O=CC([SiH3])=S: Ea = 89.5 ± 2.1 kcal/mol, ΔE 8.4 ± 0.6 kcal/mol